Computed reactions and their energies (gas phase, electronic energies; products apart; closed-shell steps only)

From O=N[C@@H](C[C@H]1CO1)c1ccc(F)cc1
1. O=CCCC(N=O)c1ccc(F)cc1; ΔE = -22.9 ± 1.0 kcal/mol
2. CC(=O)CC(N=O)c1ccc(F)cc1; ΔE = -28.3 ± 1.0 kcal/mol
3. O=N[C@H]1C[C@]2(CO2)[C@H]2C=C(F)CC=C12; ΔE = +15.7 ± 1.0 kcal/mol

From CC(CCl)N=O
1. C=CC.O=NCl; ΔE = +21.9 ± 0.4 kcal/mol  (loss of propene)
2. C=C(C)N=O.Cl; ΔE = +12.9 ± 0.4 kcal/mol  (loss of hydrogen chloride)
3. C/C(CCl)=N/O; ΔE = -16.7 ± 0.4 kcal/mol  ([1,3] hydrogen shift)
4. CC(C)(Cl)N=O; ΔE = -2.9 ± 0.4 kcal/mol

From COC(=O)CCN=O
1. COC1(O)CC=NO1; ΔE = -6.6 ± 0.6 kcal/mol
2. CO/C([O-])=C\C[NH+]=O; ΔE = +31.5 ± 0.6 kcal/mol  ([1,3] hydrogen shift)
3. COC(=O)C/C=N/O; ΔE = -13.8 ± 0.6 kcal/mol  ([1,3] hydrogen shift)
4. CO/C(O)=C\CN=O; ΔE = +28.4 ± 0.6 kcal/mol  ([1,3] hydrogen shift)
5. CO/C(O)=C/CN=O; ΔE = +25.7 ± 0.6 kcal/mol  ([1,3] hydrogen shift)